Calculated reaction energies (gas phase, no zero-point energy; relative to separate molecules; products apart, ions in contact; closed-shell steps only; from a machine-learned potential)

**CCC(C)(CN)NP**

| product | reaction energy (kcal/mol) | kind |
|---|---|---|
| C=C(CC)CN.NP | 19.4 ± 0.6 |  |
| C.CC/C(CN)=N\P | 14.2 ± 0.6 | loss of methane |
| C/C(CN)=N\P.CC | 15.7 ± 0.6 | loss of ethane |
| CC/C(C)=N\P.CN | 19.0 ± 0.6 | loss of methylamine |
| C.CC/C(CN)=N/P | 15.9 ± 0.6 | loss of methane |
| C/C=C(/C)NP.CN | 20.4 ± 0.6 | loss of methylamine |
| C=N.CCC(C)NP | 23.2 ± 0.6 |  |
| CC[C@@H](N)[C@H](C)NP | -0.5 ± 0.6 |  |


**COCCC(O)c1ccncc1**

| product | reaction energy (kcal/mol) | kind |
|---|---|---|
| COCCC(O)c1c[c-][nH+]cc1 | 43.2 ± 0.8 | [1,2] hydrogen shift |
| CCOC.O=Cc1ccncc1 | 15.6 ± 0.8 |  |
| CO[C@@H]1C[C@H](O)C2=CCN=C[C@@H]21 | 18.4 ± 0.9 |  |


**OC(Br)COC(F)(F)F**

| product | reaction energy (kcal/mol) | kind |
|---|---|---|
| Br.O=CCOC(F)(F)F | 14.6 ± 0.7 | loss of hydrogen bromide |
| OC(CBr)OC(F)(F)F | -4.5 ± 0.6 |  |
| Br.O/C=C/OC(F)(F)F | 23.6 ± 0.6 | loss of hydrogen bromide |
| F.FC1(F)OCC(Br)O1 | 5.5 ± 0.6 | loss of hydrogen fluoride |
| O=C(F)F.OC(Br)CF | 11.6 ± 0.6 |  |


**C=C=CC(F)F.c1ccoc1**

| product | reaction energy (kcal/mol) | kind |
|---|---|---|
| FC(F)/C=C1/C[C@@H]2C=C[C@H]1O2 | -23.1 ± 0.8 | [4+2] cycloaddition |


**NO[C@@]1(Cl)C[C@H](N)CO1**

| product | reaction energy (kcal/mol) | kind |
|---|---|---|
| Cl.NOC1=CC(N)CO1 | 22.8 ± 0.6 | loss of hydrogen chloride |
| N.NOC1(Cl)C=CCO1 | 16.7 ± 0.6 | loss of ammonia |
| NO[C@@]1(Cl)CC[C@H](N)O1 | -6.9 ± 0.6 |  |


**NC1OC(=O)P1**

| product | reaction energy (kcal/mol) | kind |
|---|---|---|
| NC=P.O=C=O | -13.6 ± 0.4 | retro-[2+2] cycloaddition |
| NC=O.O=C=P | 3.4 ± 0.4 | retro-[2+2] cycloaddition |


**C=C=CS(C)=O.FB(F)F**

| product | reaction energy (kcal/mol) | kind |
|---|---|---|
| CS(=O)/C=C(\F)CB(F)F | 5.6 ± 0.7 |  |
| C=C=C([S+](C)O)[B-](F)(F)F | -1.9 ± 0.7 | addition |


**C#[N+][O-].C=C=CC(C)C**

| product | reaction energy (kcal/mol) | kind |
|---|---|---|
| C=C1ON=CC1C(C)C | -60.7 ± 0.7 | [3+2] cycloaddition |
| C=C=C(ON=C)C(C)C | -21.4 ± 0.6 | addition |
| C=C=CC(C)(C)/C=N\O | -32.2 ± 0.6 | addition |


**CC(=O)CCC(O)S(C)(=O)=O**

| product | reaction energy (kcal/mol) | kind |
|---|---|---|
| C[C@@]1(O)CC[C@H](S(C)(=O)=O)O1 | -5.5 ± 0.8 |  |
| C=S(=O)(O)C(O)CCC(C)=O | 47.9 ± 0.8 | [1,3] hydrogen shift |
| CC(=O)CCC(O)=S(C)(=O)O | 57.9 ± 0.8 | [1,3] hydrogen shift |
| C=C(O)CCC(O)S(C)(=O)=O | 11.2 ± 0.8 | [1,3] hydrogen shift |


**O=C(O)C1(O)CN(P)C1**

| product | reaction energy (kcal/mol) | kind |
|---|---|---|
| OC1(O)OC12CN(P)C2 | 33.2 ± 0.6 |  |
| O.O=C1CN(P)C1.[C-]#[O+] | 27.0 ± 0.6 |  |
| C=C(O)C(=O)O.C=NP | 13.5 ± 0.6 | retro-[2+2] cycloaddition |
| O=CC1(O)CN(PO)C1 | -3.8 ± 0.6 |  |
| O.O=C(O)C1=CN(P)C1 | 14.0 ± 0.6 | loss of water |
| O=C=O.OC1CN(P)C1 | -2.2 ± 0.6 | loss of carbon dioxide |


**N=C=NCO.[CH2-][S+](C)C**

| product | reaction energy (kcal/mol) | kind |
|---|---|---|
| C[S+](C)C.[N-]=C=NCO | -22.1 ± 0.6 | hydrogen transfer between molecules |


**C=C=CC(F)(F)F.O=P(O)(O)O**

| product | reaction energy (kcal/mol) | kind |
|---|---|---|
| C/C(=C\C(F)(F)F)OP(=O)(O)O | -27.0 ± 0.8 | addition |
| C#CC(C(F)(F)F)P(O)(O)(O)O | 23.8 ± 0.8 | addition |
| C=C(CC(F)(F)F)OP(=O)(O)O | -28.6 ± 0.8 | addition |
| OP(O)(O)(O)CC#CC(F)(F)F | 25.8 ± 0.8 | addition |
| C#CC(O[PH](O)(O)O)C(F)(F)F | 42.7 ± 0.8 | addition |